Easiest reactions found, calculated (electronic energies, gas phase; products apart; machine-learned potential)

# C=C(C)C(=S)C(S)SC
  C=C(C)/C(S)=C/S.C=S   barrier 35 ± 1 kcal/mol, reaction energy 26 ± 1 kcal/mol
  C=C(C)C(=S)C([S-])[SH+]C   barrier 37 ± 1 kcal/mol, reaction energy 31 ± 1 kcal/mol
  C=C(C)C(=S)C=S.CS   barrier 42 ± 1 kcal/mol, reaction energy 21 ± 1 kcal/mol
  CSC1(S)SC1=C(C)C   barrier 54 ± 2 kcal/mol, reaction energy 4 ± 1 kcal/mol
  CC(C)=C1SCSC1S   barrier 55 ± 1 kcal/mol, reaction energy -18 ± 1 kcal/mol
  C=C(C)C=S.CSC=S   barrier 83 ± 1 kcal/mol, reaction energy 12 ± 1 kcal/mol

# CCOC(C)(F)CN
  CCO/C(C)=C\N.F   barrier 52 ± 1 kcal/mol, reaction energy 19 ± 1 kcal/mol
  C=C(CN)OCC.F   barrier 53 ± 1 kcal/mol, reaction energy 21 ± 1 kcal/mol
  CCNCC(C)(O)F   barrier 71 ± 1 kcal/mol, reaction energy -6 ± 1 kcal/mol
  C/C(F)=C\N.CCO   barrier 80 ± 1 kcal/mol, reaction energy 26 ± 1 kcal/mol
  CCOCC(C)(N)F   barrier 99 ± 1 kcal/mol, reaction energy 1 ± 1 kcal/mol
  C=N.CCOC(C)F   barrier 113 ± 1 kcal/mol, reaction energy 25 ± 1 kcal/mol
  CCOC(N)(F)CC   barrier 123 ± 1 kcal/mol, reaction energy -6 ± 1 kcal/mol

# C=C(OCCCl)/C(=C\C)NC
  CNC1=C(OCCCl)CC1C   barrier 47 ± 1 kcal/mol, reaction energy 8 ± 1 kcal/mol
  C/C=C(/NC)C(C)=O.C=CCl   barrier 54 ± 1 kcal/mol, reaction energy 5 ± 1 kcal/mol
  C/C=C1/N(C)C1(C)OCCCl   barrier 60 ± 1 kcal/mol, reaction energy 20 ± 1 kcal/mol